Calculated barriers (gas phase, no zero-point energy; from a machine-learned potential, ±0.6 kcal/mol)

Start: C#CC(C)(O)NC
→ C#CC(C)=O.CN: barrier 38.4 kcal/mol  (loss of methylamine)
→ C#C.CNC(C)=O: barrier 48.7 kcal/mol  (loss of acetylene)
→ C#C/C(C)=N\C.O: barrier 49.9 kcal/mol  (loss of water)
→ C#C/C(C)=N/C.O: barrier 52.8 kcal/mol  (loss of water)
→ C=C1OC1(C)NC: barrier 75.2 kcal/mol
Start: C[C@H](C=S)[C@@H](O)C=O
→ C/C=C\S.O=CC=O: barrier 39.8 kcal/mol
→ C/C=C/SO/C=C/O: barrier 47.4 kcal/mol  ([3,3] sigmatropic shift)
→ C[C@@H]1[C@H](S)O[C@H]1C=O: barrier 48.4 kcal/mol
→ C/C(=C/S)C(O)C=O: barrier 66.3 kcal/mol  ([1,3] hydrogen shift)
→ CC(C=O)C=S.[C-]#[O+].[H][H]: barrier 66.7 kcal/mol
→ CC=C=S.O/C=C/O: barrier 70.6 kcal/mol
→ C[C@@H]1CSO[C@H]1C=O: barrier 78.2 kcal/mol
→ CC(C=S)C=C=O.O: barrier 87.5 kcal/mol  (loss of water)
→ CCC=S.O=CC=O: barrier 95.2 kcal/mol